[R]C1CN1 with hydrogen fluoride: computed barriers against R (gas phase, electronic energies; relative to separate molecules; lowest routes found)

R = fluoro: F.FC1CN1 → NCC(F)F

barrier, reaction energy (kcal/mol)
propynyl: 40.6 ± 0.5, -23.6 ± 0.5
methyl: 41.2 ± 0.4, -26.2 ± 0.3
chloromethyl: 42.8 ± 0.4, -24.3 ± 0.4
benzyl: 43.3 ± 0.8, -25.0 ± 0.8
fluoro: 44.9 ± 0.4, -31.7 ± 0.3